Reactions found by calculation (electronic energies, gas phase; relative to separate molecules; from a machine-learned potential, ±0.8 kcal/mol)

reactant: N=NC[C:4]#C[CH3:3].OC1(P)C[CH:2]=[CH:1]1
product: N=NC[C:4](=C=[CH2:3])[C@@H:2]1C[C@@](O)(P)[CH2:1]1
bonds: broken C3-H5; formed C1-H5, C2-C4
barrier: 29 kcal/mol
reaction energy: -31 kcal/mol